Calculated reactions, lowest barriers found (electronic energies, gas phase; products apart; closed-shell steps only)

reaction, barrier, reaction energy (kcal/mol)
CO/C(C)=N/CS(C)(=O)=O -> C=S(=O)(O)C/N=C(\C)OC | 66.2 ± 0.7 | +45.9 ± 0.7
CO/C(C)=N/CS(C)(=O)=O -> CO/C(C)=N/C=S(C)(=O)O | 66.2 ± 0.7 | +46.6 ± 0.7
CO/C(C)=N/CS(C)(=O)=O -> CO/C(C)=[NH+]/C=S(C)(=O)[O-] | 79.0 ± 0.8 | +35.7 ± 0.7
CO/C(C)=N/CS(C)(=O)=O -> C[SH](=O)=O.[CH]/N=C(\C)OC | 95.9 ± 0.7 | +74.8 ± 0.7
CO/C(C)=N/CS(C)(=O)=O -> COC1(C)N=C[SH](C)(=O)O1 | 100.6 ± 0.8 | +66.0 ± 0.7
CC1(C#CF)C=N1 -> CC1=C=C(F)N=C1 | 38.7 ± 2.1 | -8.1 ± 2.1
CC1(C#CF)C=N1 -> [C-]#[N+]C(C)C#CF | 41.0 ± 0.5 | -16.5 ± 0.5
CC1(C#CF)C=N1 -> CC1=C([C]F)C=N1 | 51.1 ± 0.5 | +29.9 ± 0.5
C=NC(C)(C=S)CCl -> C#N.C/C(=C\S)CCl | 32.7 ± 0.6 | -0.8 ± 0.6
C=NC(C)(C=S)CCl -> CC1SCN=C1CCl | 45.3 ± 0.6 | -26.6 ± 0.6
C=NC(C)(C=S)CCl -> CC1=NCSC1CCl | 47.4 ± 0.6 | -28.4 ± 0.6
C=NC(C)(C=S)CCl -> C#[N+]C(C)(C[S-])CCl | 51.6 ± 2.1 | +48.2 ± 2.1
C=NC(C)(C=S)CCl -> C=NC(=C)CCl.C=S | 66.0 ± 0.6 | +25.9 ± 0.6